Computed reactions, easiest found (gas phase, no zero-point energy; reactants and products apart; closed-shell steps only; machine-learned potential)

**C1CN1.NN**

| product | barrier (kJ/mol) | reaction energy (kJ/mol) |
|---|---|---|
| C1CN1.N=N.[H][H] | 343 ± 2 | 134 ± 1 |

**CCC1[SH+][BH-]1C.N[C@@H]1C[C@]1(F)Br**

| product | barrier (kJ/mol) | reaction energy (kJ/mol) |
|---|---|---|
| CCC([NH2+]C1CC1(F)Br)[BH-](C)S | 126 ± 4 | -37 ± 4 |